[3,3] sigmatropic shift, calculated (gas phase, electronic energies; machine-learned potential, ±0.7 kcal/mol)

(reaction energy; kcal/mol)
C=CNC(C=C)C(N)=O | N=CCC/C=C\C(N)=O | -9
C=CC(C#N)N/C=C/CF | N#C/C=C\CC(C=N)CF | -13
C=CNC(S)C=C | N=CCC/C=C/S | -8
C=CCN/C=C/c1ccc(F)cc1 | C=CCC(C=N)c1ccc(F)cc1 | -3
C=CC(N/C=C\C(N)=O)[Si](C)(C)C | C[Si](C)(C)/C=C/CC(C=N)C(N)=O | -1
C=COC(=C=C=N)CCN | N=C(C#CCCN)CC=O | -20